Addition, calculated barrier and reaction energy (gas phase, electronic energies; relative to separate molecules; closed-shell steps only; from a machine-learned potential)

barrier, reaction energy in kJ/mol
CSC1=CNC1.Clc1cccnc1>>CS[C@]1([C@H]2C=NC=C(Cl)C2)C=NC1  185 ± 4  +6 ± 4
C/C=C(\Cl)N=O.C=CP>>C=CP[NH+]([O-])/C(Cl)=C/C  86 ± 3  -19 ± 3
C=C1CSP1C.C[C@H]1S[C@@H]1O>>C[C@H]1S[C@@H]1OC[C@H]1CSP1C  209 ± 3  -64 ± 3
C=C(O)P(C)Cl.C=CC1(F)CN1>>CP(Cl)C(=O)CCCC1(F)CN1  102 ± 4  -141 ± 4
CC1=NOC1=N.S=C1NCCS1>>CC1(SC2=NCCS2)NOC1=N  66 ± 4  -27 ± 4
C=C1CSP1C.C[C@H]1S[C@@H]1O>>C[C@H]1S[C@@H]1OC[C@@H]1CSP1C  206 ± 3  -67 ± 3
PSC1=NCC1.SC1N=N1>>PS[C@]1(N2N[C@H]2S)CC=N1  129 ± 3  -49 ± 3
C=C1CC1SC.OC=C1CNC1>>CS[C@H]1C[C@]1(C)OC=C1CNC1  194 ± 4  -119 ± 4
CCCSSC.ClC1=CSCC1>>CC[C@H](SSC)[C@@H]1SCC[C@H]1Cl  371 ± 4  -103 ± 4
C/C=N/C1NO1.CC(Br)C1=NC1>>CCN([C@H]1NO1)[C@@]1([C@H](C)Br)C=N1  129 ± 4  -53 ± 4
CC(F)(S)CF.O=C1SC(Br)=C2CN12>>C[C@](F)(CF)S[C@@]1(O)SC(Br)=C2CN21  125 ± 4  +6 ± 4
C=CC=C=CC.OC#CC1C=C1>>CC=C=C=CC[C@H]1C[C@H]1C#CO  131 ± 2  -178 ± 2
C#CC1CC1=C.CC1C=NC1>>C=C1C[C@H]1C(=C)[C@@H]1N=C[C@@H]1C  150 ± 3  -169 ± 3
NC1=C(Cl)SN1.O/C=C1\CCN1>>N[C@]1([C@@]2(C=O)CCN2)NS[C@@H]1Cl  74 ± 4  -156 ± 4
CP(C)/C=C/C#N.[CH2-][S+](C)C>>CP(C)C([CH-]C#N)C[S+](C)C  61 ± 3  -59 ± 3